Calculated reactions, lowest barriers found (electronic energies, gas phase; products apart; closed-shell steps only)

ClC1=C=NCC2CCB12

| product | barrier (kJ/mol) | reaction energy (kJ/mol) | kind |
|---|---|---|---|
| C=CCC/B=C(\Cl)C#N | 78 ± 3 | -39 ± 3 |  |
| ClC1=C=NC/C=C/CB1 | 220 ± 3 | -5 ± 3 |  |
| ClC1=C=N/C=C/CCB1 | 239 ± 3 | 75 ± 3 |  |

* * *

CP12=CC13OCC(=O)N32

| product | barrier (kJ/mol) | reaction energy (kJ/mol) | kind |
|---|---|---|---|
| C/P=C/C1=NC(=O)CO1 | 92 ± 3 | -29 ± 3 |  |
| C/P=C\C1=NC(=O)CO1 | 96 ± 3 | -29 ± 3 |  |

* * *

CC1(Br)C2=C1CCCC2

| product | barrier (kJ/mol) | reaction energy (kJ/mol) | kind |
|---|---|---|---|
| Br.CC1=C2CCCC=C12 | 104 ± 3 | 129 ± 3 | loss of hydrogen bromide |
| C=C.C=C1C(=C)C1(C)Br | 240 ± 3 | 161 ± 3 | retro-[4+2] cycloaddition |
| BrC1=C2CCCC=C12.C | 403 ± 3 | 153 ± 3 | loss of methane |

* * *

C=C(C)CCOCSC

| product | barrier (kJ/mol) | reaction energy (kJ/mol) | kind |
|---|---|---|---|
| C=CC(=C)C.CSCO | 291 ± 3 | 51 ± 3 |  |
| C=C(C)CCSC.C=O | 306 ± 3 | 53 ± 3 | loss of formaldehyde |
| C=C(C)CC.CSC=O | 414 ± 9 | -15 ± 3 |  |
| C=C(C)CCCSCO | 430 ± 9 | -35 ± 3 |  |
| CS[C@H]1C[C@@H](C)CCO1 | 436 ± 3 | -89 ± 3 |  |

* * *

OCC1=C=C=CC1

| product | barrier (kJ/mol) | reaction energy (kJ/mol) | kind |
|---|---|---|---|
| OCC1C#CC=C1 | 104 ± 8 | -43 ± 9 | [1,5] hydrogen shift |
| OCC1=CCC#C1 | 106 ± 8 | -46 ± 9 | [1,5] hydrogen shift |
| O/C=C1\C#CCC1 | 239 ± 9 | -76 ± 8 | [1,5] hydrogen shift |

* * *

CC(Cl)CNCCCl

| product | barrier (kJ/mol) | reaction energy (kJ/mol) | kind |
|---|---|---|---|
| C=CCNCCCl.Cl | 236 ± 2 | 94 ± 2 | loss of hydrogen chloride |
| C/C=C\NCCCl.Cl | 244 ± 2 | 69 ± 2 | loss of hydrogen chloride |
| C=CNCC(C)Cl.Cl | 271 ± 2 | 61 ± 2 | loss of hydrogen chloride |
| CC(Cl)C[NH2+]C[CH-]Cl | 280 ± 2 | 251 ± 2 | [1,3] hydrogen shift |
| ClCCCNCCCl | 330 ± 2 | 12 ± 2 |  |
| CCN[C@H](Cl)[C@@H](C)Cl | 334 ± 2 | -24 ± 2 |  |
| C=NCC(C)Cl.CCl | 447 ± 2 | 88 ± 2 | loss of chloromethane |